Calculated relative energies of isomers, kJ/mol (gas phase, electronic energies; best shapes found)

| isomer | energy |
|---|---|
| C/C=C(F)/C=C/F | 0 |
| C/C=C/C(F)=C/F | 18 ± 2 |
| C=C[C@]1(F)C[C@@H]1F | 68 ± 2 |
| C[C@@H]1/C(=C\F)[C@@H]1F | 109 ± 2 |
| CC1C=C1C(F)F | 132 ± 2 |
| C[C@H]1[C@@H]2[C@H](F)[C@@]21F | 132 ± 2 |

| isomer | energy |
|---|---|
| C1C[C@H]2O[C@@H]1CS2 | 0 |
| OC1CC=CSC1 | 10 ± 2 |
| OC1CCC=CS1 | 12 ± 2 |
| SCC1CC=CO1 | 56 ± 2 |
| O=CCCCC=S | 65 ± 2 |
| [S-]CC1CCC=[O+]1 | 271 ± 9 |

| isomer | energy |
|---|---|
| CC[C@H]1C(C)=CC[C@@H]1C | 0 |
| C=C1CC[C@H](C)[C@H]1CC | 14 ± 2 |
| C=C(C)C(CC)C(=C)C | 73 ± 2 |
| C=C1CC(C)(C)C1CC | 88 ± 2 |
| C=C(C)[C@]1(CC)C[C@H]1C | 99 ± 2 |

| isomer | energy |
|---|---|
| C=C=CC(=O)CC=N | 0 |
| CC#CC(=O)CC=N | 2 ± 2 |
| NC1CC2=C1C=CO2 | 24 ± 2 |
| C=C=C1C(=O)CC1N | 28 ± 2 |
| C#CC1=C(O)CC1N | 71 ± 2 |
| C=C=C=C(O)CC=N | 73 ± 2 |
| C#CC1=C([O-])CC1[NH3+] | 172 ± 2 |